Loss of acetic acid, calculated barrier and reaction energy (gas phase, no zero-point energy; products apart; closed-shell steps only; from a machine-learned potential, ±3 kJ/mol)

barrier, reaction energy in kJ/mol
CSN(OC(C)=O)C(=O)O>>C/[S+]=N\C(=O)[O-].CC(=O)O  83  +74
CC(O)(O)C=C=CF>>C#CCF.CC(=O)O  173  -8
CC(=O)ON(CC#N)C(=O)O>>CC(=O)O.N#C/C=N\C(=O)O  201  -72
CC(=O)ON(CN)C(=O)O>>CC(=O)O.N/C=N\C(=O)O  223  -156
C/C=C(\CN)OC(C)=O>>CC#CCN.CC(=O)O  236  +101
CC(O)(O)C=C=CF>>C=C=CF.CC(=O)O  297  -6